Computed reactant, transition state and product (gas phase, no zero-point energy; machine-learned potential, ±0.6 kcal/mol)

CCC(F)(Br)N=C=O → CC/C(F)=N/C(=O)Br ([1,3] shift of a group)

13
reactant, positions in Å
C -1.608 0.485 -0.288
C -0.270 0.990 0.236
C 0.700 -0.143 0.470
F 0.191 -1.009 1.393
Br 2.360 0.566 1.255
N 0.983 -0.844 -0.727
C 1.740 -1.781 -0.906
O 2.421 -2.665 -1.216
H -2.283 1.324 -0.443
H -1.484 -0.034 -1.236
H -2.068 -0.197 0.422
H 0.196 1.677 -0.468
H -0.390 1.512 1.183

13
transition state, 31.2 kcal/mol above the reactant
C -1.770 0.567 -0.330
C -0.356 0.879 0.183
C 0.381 -0.389 0.376
F 0.087 -1.012 1.496
Br 2.800 0.122 0.970
N 0.863 -1.101 -0.620
C 2.106 -1.448 -0.576
O 2.935 -2.110 -1.056
H -2.308 1.499 -0.475
H -1.726 0.036 -1.278
H -2.320 -0.040 0.387
H 0.194 1.478 -0.537
H -0.397 1.401 1.135

13
product, 3.8 kcal/mol relative to the reactant
C -1.957 0.140 -0.400
C -0.682 0.908 -0.053
C 0.451 -0.006 0.233
F 0.239 -0.795 1.295
Br 3.810 -0.173 1.109
N 1.521 -0.071 -0.423
C 2.512 -0.984 -0.084
O 2.649 -2.078 -0.513
H -2.771 0.839 -0.566
H -1.820 -0.446 -1.306
H -2.240 -0.531 0.407
H -0.378 1.562 -0.864
H -0.846 1.517 0.838

Changing bonds at start, saddle and product (Å; atoms numbered as listed): C3–Br5 1.97, 2.54, 3.47; Br5–C7 3.25, 2.31, 1.94